Computed activation energies (gas phase, electronic energies; ±0.6 kcal/mol)

C/C=C/[CH:2]([BH:1]C)[CH2:3][Cl:4] → C/C=C/[CH:2]=[CH2:3].C[BH:1][Cl:4] (fragmentation): broken B1–C2, C3–Cl4; formed B1–Cl4; barrier 19.7 kcal/mol

C/C=C/[CH:2]([BH:1]C)[CH2:3]Cl → C/C=C/[CH:2]=[CH:3]/Cl.C[BH2:1] (fragmentation): broken B1–C2, C3–H4; formed B1–H4; barrier 33.0 kcal/mol

CB[CH:1](/C=C/C)[CH2:2][Cl:3] → CB[C:1](/C=C/C)=[CH2:2].[ClH:3] (loss of hydrogen chloride): broken C1–H4, C2–Cl3; formed Cl3–H4; barrier 54.0 kcal/mol